Addition: 25 computed examples (gas phase, electronic energies; relative to separate molecules; closed-shell steps only; from a machine-learned potential)

(reaction energy, barrier; kcal/mol)
C/N=c1\occ(O)s1.COC(S)CCl>>C/N=C1\O[C@@H](S[C@H](CCl)OC)[C@H](O)S1  -22.8 ± 1.0  44.7 ± 1.0
C=CCCl.COO>>COOCCCCl  -20.2 ± 0.5  49.8 ± 0.5
C=CCCl.O=CO>>CC(CCl)OC=O  -18.7 ± 0.5  33.7 ± 0.5
CO/C=C\CCl.NO>>COCC(CCl)ON  -14.9 ± 0.6  53.9 ± 0.6
[SiH3]/C=C/CCl.c1ccoc1>>[SiH3][C@@H](/C=C/Cl)[C@@H]1CC=CO1  -6.2 ± 0.7  43.2 ± 0.7
Br.N#C/C=C/CCl>>N#CCC(Br)CCl  -20.6 ± 0.5  39.7 ± 0.5
C=CO.[SiH3]/C=C/CCl>>C=COC(C[SiH3])CCl  -16.0 ± 0.6  47.8 ± 0.6
N#CC(=O)SN1NO1.NC(=S)C1=CC1>>N#CC(O)(SC(=N)C1=CC1)SN1NO1  -0.1 ± 1.0  9.1 ± 1.0
O.OC/C=C/CCl>>OCCC(O)CCl  -16.3 ± 0.5  57.0 ± 0.5
BO.N/C=C\CCl>>NCC(BO)CCl  -26.9 ± 0.5  12.7 ± 0.5
COC(=O)/C=C/CCl.O=[O+][O-]>>COC(=O)/C(=C/CCl)OOO  -46.1 ± 0.8  37.2 ± 2.1
C#N.COC/C=C\CCl>>CO/C=C/C(C=N)CCl  -13.4 ± 0.6  35.9 ± 0.6
Cl/C=C\CCl.F>>FC(CCl)CCl  -14.3 ± 0.4  50.7 ± 0.4
OB(O)/C=C/CCl.c1ccoc1>>OB(/C=C/CCl)OC1C=COC1  3.7 ± 0.8  57.6 ± 0.8
FC(F)(F)O/C=C/CCl.O=CO>>O=COC(CCCl)OC(F)(F)F  -19.5 ± 0.8  34.5 ± 0.8
CC1(N)C=N1.NC/C(F)=C\Cl>>C[C@@]1(N)N[C@H]1[C@@H](Cl)/C(F)=C/N  -37.0 ± 0.8  31.3 ± 0.8
CC(=O)O.[SiH3]/C=C/CCl>>CC(O)(O)C([SiH3])/C=C\Cl  0.7 ± 0.6  43.7 ± 0.6
C1=CCC=C1.ClC/C=C/Br>>Cl[C@@H](/C=C/Br)[C@H]1C=CCC1  -22.1 ± 0.7  45.4 ± 2.1
COC/C=C/CCl.S>>COCCC(S)CCl  -21.4 ± 0.6  50.0 ± 0.6
Fc1ccc(/C=C/CCl)cc1.O>>OC1CC(F)=CC=C1/C=C/CCl  19.4 ± 0.8  72.8 ± 0.8
CC(=O)N/C=C/CCl.O=CO>>CC(=O)/N=C/C(CCl)OCO  19.7 ± 0.8  66.7 ± 0.8
CC#C/C=C/CCl.CS>>CC=C=CC(CCl)SC  -18.7 ± 0.6  38.4 ± 0.7
ClC/C=C/C1CO1.O=CO>>O=CO[C@@H](CCCl)[C@@H]1CO1  -14.8 ± 0.7  37.7 ± 0.7
C#N.F/C=C\CCl>>N=CC(F)/C=C\Cl  -8.3 ± 0.5  43.5 ± 0.5
C=CC/C=C/CCl.c1ccoc1>>C=CC[C@@H](/C=C/Cl)[C@H]1C=COC1  -3.5 ± 0.8  45.5 ± 0.8